Computed activation energies (gas phase, electronic energies; closed-shell steps only; from a machine-learned potential)

reaction, barrier (kcal/mol)
C/C(N)=C1\CC=C(O)C1>>C/C(N)=C(/C)CC=C=O,86.9 ± 0.6
CC1(C(N)=O)CN1>>CC1(C(=N)O)CN1,48.1 ± 0.5
CC1(C(N)=O)CN1>>CC(C=N)C(N)=O,62.9 ± 2.1
CC1(C(N)=O)CN1>>C[C@@]12CN1[C@]2(N)O,65.5 ± 0.5
CC1(C(N)=O)CN1>>C=C(CN)C(N)=O,87.3 ± 0.5
C[C@@H](CCO)[C@](C)(Br)C#N>>Br.C=C(C#N)C(C)CCO,53.4 ± 0.7
C[C@@H](CCO)[C@](C)(Br)C#N>>C=C[C@H](C)[C@](C)(Br)C#N.O,69.6 ± 0.7
C[C@@H](CCO)[C@](C)(Br)C#N>>C/C=C/CO.CC(Br)=C=N,71.2 ± 0.7
C[C@@H](CCO)[C@](C)(Br)C#N>>C/C=C\CO.CC(Br)=C=N,71.6 ± 0.7
C[C@@H](CCO)[C@](C)(Br)C#N>>C=CCCO.CC(Br)=C=N,72.2 ± 0.7
C[C@@H](CCO)[C@](C)(Br)C#N>>C[C@H]1[C@H](CO)N[C][C@@]1(C)Br,89.2 ± 0.7
C[C@@H](CCO)[C@](C)(Br)C#N>>C[C@@]1(Br)[C]NC[C@H]1CCO,91.9 ± 0.7
C[C@@H](CCO)[C@](C)(Br)C#N>>C=O.CC(C)C(C)(Br)C#N,95.5 ± 0.7
C[C@@H](CCO)[C@](C)(Br)C#N>>C[C@H]1[C@H](CO)C(=N)[C@@]1(C)Br,100.1 ± 0.7
C[C@@H](CCO)[C@](C)(Br)C#N>>C[C@@]1(Br)C(=N)C[C@H]1CCO,101.1 ± 0.8
C=C/C(C=C=C=[S+]C)=[B-](\C)O>>CSC1=C=CC(B(C)O)=CC1,35.8 ± 0.8
C=C/C(C=C=C=[S+]C)=[B-](\C)O>>C=C1C(SC)=C=CC1B(C)O,76.0 ± 2.1